Ring opening, calculated (gas phase, electronic energies; from a machine-learned potential)

(barrier, reaction energy; eV)
- C[C@]12C=C(N)[C@@]1(C)O2 → CC1=CC(=[NH2+])C1(C)[O-]: 0.32 ± 0.02, 0.03 ± 0.03
- CN[C@H]1C(C)=C[C@@H]1O → CN/C=C(C)/C=C/O: 0.92 ± 0.02, -0.53 ± 0.02
- S=C1OP2CC12 → [S-]C1=CCP=[O+]1: 1.03 ± 0.09, 0.80 ± 0.09
- C=C=CCCC1=CN(C)N1 → C=C=CCCC(=N)/C=N/C: 1.05 ± 0.03, -1.78 ± 0.03
- CC1=NC2=C[C@H](CO2)[C@@H]1C → C/C=C(C)\N=C1\C=CCO1: 1.22 ± 0.03, -2.16 ± 0.03
- CC1=N/C(=N\O)C(Cl)=C=N1 → C/C(N=C=NO)=N/C#CCl: 1.47 ± 0.09, 0.82 ± 0.09
- O=C=C1CC=C1S → C=CC(S)=C=C=O: 1.54 ± 0.02, -0.13 ± 0.02
- CC1=CCN(C)C(C)=C1 → C=C/C(C)=C\C(C)=N\C: 1.55 ± 0.03, 0.65 ± 0.03
- C=C1C(C=C=C=O)=CC1C → C=C=C(C=C=C=O)/C=C/C: 1.68 ± 0.02, 0.17 ± 0.02
- NC/C=C1\C=NC1 → C=NC=C=CCN: 1.76 ± 0.02, 0.36 ± 0.02